[4+2] cycloaddition, calculated barrier and reaction energy (gas phase, electronic energies; relative to separate molecules)

(barrier, reaction energy; kcal/mol)
O=C=CF.Oc1ccccc1>>O[C@]12C=C[C@H](C=C1)O/C2=C/F  32.8 ± 0.9  11.7 ± 0.8
C#N.CN(C)/C=C/c1ccc(F)cc1>>CN(C)[C@@H]1C=C2C=CC(F)=C[C@@H]2C=N1  33.9 ± 1.0  7.2 ± 1.0
CC(=O)OC=C=O.Nc1ccccc1>>CC(=O)O[C@@H]1C(=O)[C@]2(N)C=C[C@H]1C=C2  42.7 ± 1.0  -10.4 ± 1.0
C=C(C)C=C=O.C=CO>>CC1=CC(=O)C(O)CC1  27.1 ± 0.4  -52.2 ± 0.4
C=CC=C.CN(C)/C=C/C=O>>C=C[C@@H]1COC=C[C@@H]1N(C)C  31.1 ± 0.8  -10.3 ± 0.8
O=C=Cc1cccs1.Oc1ccccc1>>O=C=C[C@@]12SC=C[C@@H]1[C@H]1C=C[C@@H]2C(O)=C1  47.7 ± 1.1  22.2 ± 1.1